Isomers, calculated energies in kcal/mol (gas phase, electronic energies; best shapes found; from a machine-learned potential, ±0.6 kcal/mol)

| isomer | energy |
|---|---|
| CCC(C)(S)C(C)=N | 0.0 |
| CCSC(C)C(C)=N | 0.4 |
| CCS/C(C)=C(/C)N | 0.4 |

| isomer | energy |
|---|---|
| C=C(C)C(=N)C(=O)SN | 0.0 |
| CC1(C)N=C1C(=O)SN | 22.4 |
| C=C(C)N=C=C(O)SN | 35.2 |